[1,5] shift of a group, calculated (electronic energies, gas phase; closed-shell steps only)

(barrier, reaction energy; kcal/mol)
- CC(C)(O)/C=N\C(=C=S)N=O → CC(C)=C/N=C(/N=O)C(O)=S: 26.0 ± 2.2, -16.8 ± 0.8
- C=C(N)/C(C)=C\N(O)C(=C)F → C=C(F)/N=C/C(C)=C(/N)CO: 37.1 ± 2.1, -43.4 ± 0.8
- C/C=C(/N)C1=C(C)OC1 → C/C=C1/[NH2+]C/C1=C(/C)[O-]: 41.0 ± 0.6, 23.8 ± 0.6
- CSC1(C)OC=C(C)C1=O → CSC1(C)O/C1=C(\C)C=O: 41.6 ± 0.7, 35.0 ± 0.7
- C#CN=C=C(C)C(=C)C → C#CC/C(C)=C(/C)C#N: 51.0 ± 0.6, -35.1 ± 0.6
- CCCOC#CC(=O)NC → CCCOC(=C=C=O)NC: 60.5 ± 0.8, -12.9 ± 0.7
- CC1=C(N)C=CCC1C → CC1=CCC(C)C=C1N: 61.9 ± 0.6, -0.5 ± 0.6
- C=CC1=C(N)C=CCC1C → C=CC1=CCC(C)C=C1N: 66.1 ± 0.7, 3.0 ± 0.7
- C=C(O)C(=C=CF)/N=C/C → C#CC(/N=C/C)=C(/O)CF: 68.0 ± 0.7, -7.2 ± 0.7
- CCC1=CC=COC1(C)Cl → CCC1=C(Cl)OC(C)C=C1: 72.3 ± 0.8, 6.8 ± 0.7
- C=C=NC(Cl)=C=C(C)SC → C=C(C)/N=C(/Cl)C#CSC: 74.4 ± 0.7, -7.9 ± 0.7
- CS(=O)(=O)CC(=O)C[N+](=O)[O-] → C=C([O-])C[N+](=O)OS(C)(=O)=O: 85.9 ± 0.8, 54.1 ± 2.1